Easiest reactions found, calculated (gas phase, no zero-point energy; reactants and products apart; machine-learned potential)

Reactant: O=C1C=CC(=O)C(Br)=C1.S
Product: O=C1C=CC(O)(S)C=C1Br
Barrier: 136 ± 9 kJ/mol
Reaction energy: -19 ± 3 kJ/mol

Reactant: O=C1C=CC(=O)C(Br)=C1.S
Product: O=C1C=CC(O)(S)C(Br)=C1
Barrier: 144 ± 9 kJ/mol
Reaction energy: -29 ± 3 kJ/mol

Reactant: O=C1C=CC(=O)C(Br)=C1.S
Product: O=C1CC(S)C(=O)C=C1Br
Barrier: 211 ± 3 kJ/mol
Reaction energy: -65 ± 3 kJ/mol

Reactant: O=C1C=CC(=O)C(Br)=C1.S
Product: O=C1C=C(Br)C(=O)C(S)C1
Barrier: 218 ± 3 kJ/mol
Reaction energy: -64 ± 3 kJ/mol

Reactant: O=C1C=CC(=O)C(Br)=C1.S
Product: O=C1C=CC(=O)[C@@H](Br)[C@@H]1S
Barrier: 225 ± 3 kJ/mol
Reaction energy: -64 ± 3 kJ/mol

* * *

Reactant: FC1(CCl)C=C1.S=C1CP2OC12
Product: F[C@@]1(CCl)C[C@H]1SC1=CP2O[C@H]12
Barrier: 118 ± 4 kJ/mol
Reaction energy: -112 ± 4 kJ/mol

Reactant: FC1(CCl)C=C1.S=C1CP2OC12
Product: F/C(=C/C=P12CC(=S)C1O2)CCl
Barrier: 165 ± 4 kJ/mol
Reaction energy: -50 ± 4 kJ/mol

* * *

Reactant: O=C1C=CC(=O)C(c2cccs2)=C1.[SiH4]
Product: O=C1C=CC(=O)C([SiH3])/C1=C1\CC=CS1
Barrier: 147 ± 4 kJ/mol
Reaction energy: -56 ± 4 kJ/mol

Reactant: O=C1C=CC(=O)C(c2cccs2)=C1.[SiH4]
Product: O=C1C=C(c2cccs2)C(=O)C([SiH3])C1
Barrier: 213 ± 4 kJ/mol
Reaction energy: -110 ± 4 kJ/mol

Reactant: O=C1C=CC(=O)C(c2cccs2)=C1.[SiH4]
Product: O=C1C=C(c2cccs2)C(O[SiH3])=CC1
Barrier: 252 ± 5 kJ/mol
Reaction energy: -159 ± 4 kJ/mol

Reactant: O=C1C=CC(=O)C(c2cccs2)=C1.[SiH4]
Product: O=C1CC=C(O[SiH3])C=C1c1cccs1
Barrier: 263 ± 4 kJ/mol
Reaction energy: -166 ± 4 kJ/mol

Reactant: O=C1C=CC(=O)C(c2cccs2)=C1.[SiH4]
Product: O=C1C=CC(O[SiH3])=CC1c1cccs1
Barrier: 273 ± 4 kJ/mol
Reaction energy: -145 ± 4 kJ/mol

* * *

Reactant: CS[C@@H](N)[C@@H](C)F
Product: CC(F)C=N.CS
Barrier: 223 ± 2 kJ/mol
Reaction energy: 88 ± 2 kJ/mol

Reactant: CS[C@@H](N)[C@@H](C)F
Product: CCF.CSC=N
Barrier: 452 ± 2 kJ/mol
Reaction energy: 76 ± 2 kJ/mol

* * *

Reactant: CN1CC(=S)C2OCN21
Product: C=NN(C)CC(=S)C=O
Barrier: 159 ± 3 kJ/mol
Reaction energy: -42 ± 3 kJ/mol

Reactant: CN1CC(=S)C2OCN21
Product: C=O.CN1CC(=S)C=N1
Barrier: 171 ± 3 kJ/mol
Reaction energy: -51 ± 3 kJ/mol

Reactant: CN1CC(=S)C2OCN21
Product: CN1C=C(S)C2OCN21
Barrier: 264 ± 3 kJ/mol
Reaction energy: -20 ± 3 kJ/mol

Reactant: CN1CC(=S)C2OCN21
Product: C[NH+]1CC(=S)C2O[CH-]N21
Barrier: 274 ± 3 kJ/mol
Reaction energy: 272 ± 3 kJ/mol

Reactant: CN1CC(=S)C2OCN21
Product: C=NCC(=S)C1NCO1
Barrier: 296 ± 3 kJ/mol
Reaction energy: -32 ± 3 kJ/mol

Reactant: CN1CC(=S)C2OCN21
Product: CN1CC(S)=C2OCN21
Barrier: 306 ± 3 kJ/mol
Reaction energy: 55 ± 3 kJ/mol

* * *

Reactant: O=C(O)NC(C(=O)O)c1cccs1
Product: NC(C(=O)O)c1cccs1.O=C=O
Barrier: 191 ± 4 kJ/mol
Reaction energy: 13 ± 4 kJ/mol

Reactant: O=C(O)NC(C(=O)O)c1cccs1
Product: O.O=C=NC(C(=O)O)c1cccs1
Barrier: 253 ± 4 kJ/mol
Reaction energy: 99 ± 4 kJ/mol

* * *

Reactant: NCNC(CO)C(=O)O
Product: C=O.NCNC=C(O)O
Barrier: 193 ± 3 kJ/mol
Reaction energy: 181 ± 3 kJ/mol

Reactant: NCNC(CO)C(=O)O
Product: NCNC1COC1(O)O
Barrier: 239 ± 3 kJ/mol
Reaction energy: 87 ± 3 kJ/mol

Reactant: NCNC(CO)C(=O)O
Product: C=NC(CO)C(=O)O.N
Barrier: 239 ± 3 kJ/mol
Reaction energy: 58 ± 3 kJ/mol

Reactant: NCNC(CO)C(=O)O
Product: NCNC1COC1=O.O
Barrier: 250 ± 3 kJ/mol
Reaction energy: 89 ± 3 kJ/mol

Reactant: NCNC(CO)C(=O)O
Product: C=N.NC(CO)C(=O)O
Barrier: 253 ± 3 kJ/mol
Reaction energy: 68 ± 3 kJ/mol

Reactant: NCNC(CO)C(=O)O
Product: NCN1C(CO)C1(O)O
Barrier: 300 ± 3 kJ/mol
Reaction energy: 138 ± 3 kJ/mol

Reactant: NCNC(CO)C(=O)O
Product: NCNC(CO)=C(O)O
Barrier: 339 ± 3 kJ/mol
Reaction energy: 81 ± 3 kJ/mol

Reactant: NCNC(CO)C(=O)O
Product: NCNCCO.O=C=O
Barrier: 346 ± 3 kJ/mol
Reaction energy: -23 ± 3 kJ/mol

Reactant: NCNC(CO)C(=O)O
Product: C=O.NCNCC(=O)O
Barrier: 360 ± 3 kJ/mol
Reaction energy: 81 ± 3 kJ/mol

* * *

Reactant: Cl.O=CC1=CC(=O)C=CC1=O
Product: O=C1C=CC(=O)C(Cl)/C1=C\O
Barrier: 58 ± 3 kJ/mol
Reaction energy: -34 ± 3 kJ/mol

Reactant: Cl.O=CC1=CC(=O)C=CC1=O
Product: O=CC1=CC(O)(Cl)C=CC1=O
Barrier: 99 ± 3 kJ/mol
Reaction energy: -18 ± 3 kJ/mol

Reactant: Cl.O=CC1=CC(=O)C=CC1=O
Product: O=C1C=CC(=O)C(C(O)Cl)=C1
Barrier: 104 ± 3 kJ/mol
Reaction energy: -52 ± 3 kJ/mol

Reactant: Cl.O=CC1=CC(=O)C=CC1=O
Product: O=CC1=CC(=O)C=CC1(O)Cl
Barrier: 104 ± 3 kJ/mol
Reaction energy: -35 ± 3 kJ/mol

Reactant: Cl.O=CC1=CC(=O)C=CC1=O
Product: O=C[C@@H]1C(=O)C=CC(=O)[C@H]1Cl
Barrier: 192 ± 3 kJ/mol
Reaction energy: -37 ± 3 kJ/mol

Reactant: Cl.O=CC1=CC(=O)C=CC1=O
Product: O=CC1=CC(=O)C(Cl)CC1=O
Barrier: 198 ± 3 kJ/mol
Reaction energy: -46 ± 3 kJ/mol